Calculated reaction energies (gas phase, no zero-point energy; products apart)

reactant: CC1=CC(F)C[NH:1][O:2][C:3]1=O
product: CC1=CC(F)C[NH+:1]([O-:2])[C:3]1=O
bonds: broken O2-C3; formed N1-C3
reaction energy: 0.81 ± 0.03 eV

reactant: CC1=CC(F)[CH2:1][NH:2][O:3]C1=[O:4]
product: C/C(=C/C(F)[CH:1]=[NH:2])C(=[O:3])[OH:4]
bonds: broken C1-H5, N2-O3; formed O4-H5
reaction energy: -1.51 ± 0.03 eV

reactant: C[C:1]1=C[CH:2](F)[CH2:3][NH:4]OC1=O
product: C[CH:1](/C=[CH:2]/F)C(=O)O[N:4]=[CH2:3]
bonds: broken C2-C3, N4-H5; formed C1-H5
reaction energy: 0.49 ± 0.03 eV

reactant: C[C:1]1=C[CH:2](F)[CH2:3][NH:4]OC1=O
product: C[CH:1](/C=[CH:2]\F)C(=O)O[N:4]=[CH2:3]
bonds: broken C2-C3, N4-H5; formed C1-H5
reaction energy: 0.41 ± 0.03 eV

reactant: CC1=C[CH:1]([F:2])[CH2:3]NOC1=O
product: CC1=C[CH:1]=[CH:3]NOC1=O.[FH:2]
bonds: broken C1-F2, C3-H4; formed F2-H4
reaction energy: 0.27 ± 0.03 eV

reactant: CC1=C[CH:1](F)CN[O:2][C:3]1=O
product: CC(/C=[C:1](/F)CN[OH:2])=[C:3]=O
bonds: broken C1-H4, O2-C3; formed O2-H4
reaction energy: 1.22 ± 0.03 eV


reactant: C[C@@:1]12C=C[C@:2]1(C)C2
product: C[C:1]1=CC=[C:2](C)C1
bonds: broken C1-C2
reaction energy: -2.07 ± 0.01 eV

reactant: C[C@@:1]12C=[CH:2][C@:3]1(C)[CH2:4]2
product: C[C:1]1=C[CH2:2][C:3](C)=[CH:4]1
bonds: broken C1-C3, C4-H5; formed C2-H5
reaction energy: -2.08 ± 0.01 eV